Calculated reaction energies (gas phase, electronic energies; relative to separate molecules; products apart, ions in contact)

From COC[NH2+]CF
1. C=[O+]C.NCF; reaction energy 21.9 ± 0.4 kcal/mol  (dissociation)
2. C=[NH+]CF.CO; reaction energy 8.0 ± 0.4 kcal/mol  (loss of methanol)
3. C=[NH+]COC.F; reaction energy -0.8 ± 0.4 kcal/mol  (loss of hydrogen fluoride)
4. C=O.C=[NH2+].CF; reaction energy 9.6 ± 0.4 kcal/mol
5. CF.COC=[NH2+]; reaction energy -7.8 ± 0.4 kcal/mol  (loss of fluoromethane)
6. CO/C=[NH+]/CF.[H][H]; reaction energy 15.7 ± 0.4 kcal/mol  (loss of hydrogen)
7. C.O=C[NH2+]CF; reaction energy 9.1 ± 0.4 kcal/mol  (loss of methane)
8. COC/[NH+]=C/F.[H][H]; reaction energy 33.1 ± 0.4 kcal/mol  (loss of hydrogen)

From CC(C)=C(C)C(=O)OC(C)S
1. C=CS.CC(C)=C(C)C(=O)O; reaction energy 18.4 ± 0.8 kcal/mol

From O/C=C1\CC2CP12
1. C=CCP=C=CO; reaction energy 17.1 ± 0.5 kcal/mol
2. CC1CP1C=C=O; reaction energy -8.7 ± 0.5 kcal/mol
3. CC1CC(C=O)=P1; reaction energy -6.6 ± 0.5 kcal/mol

From C=C(NO)SN.COC(=S)CP
1. COC(S)(CP)C/C(=N\O)SN; reaction energy -17.4 ± 0.9 kcal/mol  (addition)
2. CO/C(=C/P)SCC(NO)SN; reaction energy -3.9 ± 0.8 kcal/mol  (addition)
3. COC(O)(CP)SCC(=N)SN; reaction energy -51.7 ± 0.8 kcal/mol
4. C=C(SN)N(O)C(S)(CP)OC; reaction energy 2.8 ± 0.8 kcal/mol  (addition)